Isomers, calculated energies in eV (gas phase, no zero-point energy; best shapes found; machine-learned potential)

CSCc1ccccc1  0.00
C1=CC2CSCC2=CC1  0.73 ± 0.03
C1=C[C@H]2CSC[C@@H]2C=C1  0.80 ± 0.03
CSC=C1C=CCC=C1  1.12 ± 0.03
CSC[C@@]12[C@H]3[C@@H]1C=C[C@H]32  3.23 ± 0.03
C1=C[C@@H]2C=C[C@@H]1CSC2  4.59 ± 0.03

Fc1ccc(C2=CC2)cc1  0.00
Fc1ccc(C2C=C2)cc1  0.17 ± 0.03
FC1=CCC(=C2C=C2)C=C1  1.65 ± 0.03
FC12C=CC=C(C=C1)C=C2  1.70 ± 0.03
FC1=C[C@H]2C3=C[C@@H]1[C@@H]1[C@H]3[C@@H]12  3.57 ± 0.09

CC1CN1[SiH2]N  0.00
CCC/N=N/[SiH3]  1.87 ± 0.02
C=CCNN[SiH3]  1.97 ± 0.02
CC1CN1N[SiH3]  2.29 ± 0.02
CC1[CH-]N1[NH2+][SiH3]  5.19 ± 0.02
C[C-]1CN1[NH2+][SiH3]  5.25 ± 0.02

CC(O)C#CCO  0.00
CC1O/C1=C/CO  0.10 ± 0.01
CC(O)/C=C1\CO1  0.17 ± 0.01